Computed reactions and their energies (gas phase, electronic energies; relative to separate molecules; machine-learned potential, ±4 kJ/mol)

From N=NC1CC1=O.O=C1N=CCN1
- N=N[C@@H]1C[C@]1(O)n1cc[nH]c1=O: energy change -161 kJ/mol
- O=C1NCC(N/N=C2/CC2=O)N1: energy change -87 kJ/mol
- O=C1C/C1=N/NC1(O)N=CCN1: energy change 16 kJ/mol